Isomers, calculated energies in kcal/mol (gas phase, electronic energies; best shapes found; from a machine-learned potential, ±0.6 kcal/mol)

| isomer | energy |
|---|---|
| CCC(=C/N=C(\C)N)CC | 0.0 |
| C/C=C(\CC)CNC(C)=N | 3.2 |
| C/C=C(\CC)C/N=C(\C)N | 5.2 |
| C=C([NH3+])[N-]C/C(=C/C)CC | 55.7 |

---

| isomer | energy |
|---|---|
| C[C@@H]1S[C@@]1(O)CC(=O)S | 0.0 |
| C[C@@H]1S[C@@]1(O)CC(O)=S | 2.3 |
| C[C@H]1O[C@@](O)(S)CC1=S | 4.8 |
| C[C@@H]1S[C@@]12C[C@](O)(S)O2 | 23.1 |
| C[C@H](S)C1=C[C@](O)(S)O1 | 34.4 |
| C[C@@H]1S[C@@]1([O-])CC(O)=[SH+] | 59.1 |

---

| isomer | energy |
|---|---|
| C=C(C)C(Br)Br | 0.0 |
| C/C=C/C(Br)Br | 0.7 |
| C=CCC(Br)Br | 2.8 |
| BrC(Br)C1CC1 | 8.6 |
| Br[Br+][CH-]C1CC1 | 54.9 |

---

| isomer | energy |
|---|---|
| CCC1=C(C)OCC1=O | 0.0 |
| CCc1c(O)coc1C | 8.5 |
| C/C=C(\CC)C(=O)C=O | 17.3 |
| C=C=C(CC)C(=O)CO | 32.5 |
| CC/C(C(C)=O)=C1/CO1 | 38.1 |

---

| isomer | energy |
|---|---|
| CC(S)(C=O)CF | 0.0 |
| C[C@]1(F)C[C@H](S)O1 | 4.0 |
| CC(O)(C=S)CF | 4.6 |
| C/C(=C/F)C(O)S | 10.0 |
| C=C(CF)C(O)S | 10.2 |
| C[C@@]1(CF)O[C@H]1S | 19.1 |

---

| isomer | energy |
|---|---|
| CC(C)C(=N)OC(F)=S | 0.0 |
| CCCC(=N)OC(F)=S | 1.0 |
| C[C@@H]1C[C@]1(N)OC(F)=S | 8.8 |

---

| isomer | energy |
|---|---|
| CC(C)=C(C)/C=C/Br | 0.0 |
| CC1=CC(Br)C1(C)C | 3.0 |
| CC1(C)C=CC1(C)Br | 6.7 |

---

| isomer | energy |
|---|---|
| CBN(C=O)CCO | 0.0 |
| C[BH2-][NH+]1CCOC1=O | 19.5 |
| C[BH2-]N(C#[O+])CCO | 37.6 |

---

| isomer | energy |
|---|---|
| CC1=C[C@@](C)(F)S[C@@]1(C)F | 0.0 |
| C=C(/C=C(/C)F)C(C)(F)S | 24.9 |
| C=C(F)/C=C(/C)C(C)(F)S | 26.2 |
| C=C(F)/C(C)=C\C(C)(F)S | 27.1 |

---

| isomer | energy |
|---|---|
| C=C/C=C(\C)N(C)C | 0.0 |
| C=C(/C=C/C)N(C)C | 1.0 |
| CC1C=C(N(C)C)C1 | 6.7 |
| [CH-]=C(/C=C/C)[NH+](C)C | 63.6 |